Calculated reaction path (gas phase, no zero-point energy; ±0.7 kcal/mol)

C=C/N=C(\Cl)C(Cl)COC → C=CN=C=C(Cl)COC.Cl (loss of hydrogen chloride)

Start (Å)
C 2.92 2.54 -0.61
C 1.61 2.28 -0.66
N 1.04 1.42 0.28
C -0.17 1.11 0.28
Cl -1.36 1.72 -0.89
C -0.83 0.19 1.27
Cl 0.27 -0.24 2.59
C -1.36 -1.07 0.60
O -0.33 -1.64 -0.15
C -0.75 -2.85 -0.76
H 3.37 3.20 -1.33
H 3.53 2.09 0.16
H 0.97 2.72 -1.42
H -1.67 0.72 1.72
H -2.21 -0.79 -0.05
H -1.73 -1.75 1.37
H -1.03 -3.59 -0.01
H 0.09 -3.22 -1.34
H -1.60 -2.67 -1.43

Saddle point (Å), 44.0 kcal/mol above the start
C 2.73 2.73 -1.32
C 1.46 2.48 -1.04
N 1.11 1.39 -0.24
C 0.41 0.75 0.43
Cl -2.36 2.23 0.26
C -0.56 0.13 1.21
Cl -0.08 0.04 2.90
C -1.14 -1.12 0.62
O -0.11 -2.03 0.33
C -0.62 -3.23 -0.22
H 2.99 3.59 -1.92
H 3.52 2.09 -0.95
H 0.61 3.07 -1.36
H -1.46 1.09 0.97
H -1.69 -0.85 -0.30
H -1.85 -1.54 1.33
H -1.23 -3.76 0.51
H 0.23 -3.85 -0.49
H -1.22 -3.03 -1.11

Product (Å), 28.9 kcal/mol from the start
C 2.33 3.31 -1.41
C 1.40 2.61 -0.77
N 1.71 1.31 -0.30
C 0.92 0.61 0.32
Cl -2.44 2.20 0.42
C 0.14 -0.22 0.98
Cl 0.16 -0.18 2.72
C -0.70 -1.26 0.33
O -0.13 -2.52 0.56
C -0.97 -3.56 0.07
H 2.11 4.30 -1.77
H 3.31 2.90 -1.56
H 0.39 2.98 -0.60
H -1.45 1.46 0.77
H -0.76 -1.05 -0.75
H -1.72 -1.22 0.74
H -1.94 -3.54 0.57
H -0.46 -4.50 0.29
H -1.12 -3.47 -1.01

Bond lengths, start to saddle to product (Å; atoms in order): C4-Cl5 1.78, 3.14, 3.72; C6-H14 1.09, 1.34, 2.32; Cl5-H14 2.81, 1.61, 1.28